Easiest reactions found, calculated (electronic energies, gas phase; products apart)

# C=C(SC)[C@]1(S)N[C@H]1C

| product | barrier (kcal/mol) | reaction energy (kcal/mol) | kind |
|---|---|---|---|
| C=C(SC)C(=S)C(C)N | 32 ± 1 | -13 ± 1 |  |
| C=C(SC)/C(S)=[NH+]/[CH-]C | 38 ± 1 | 12 ± 1 | ring opening |
| CS[C@]1(C)S[C@]12N[C@H]2C | 47 ± 1 | 2 ± 1 |  |
| C=C(SC)C(=S)NCC | 56 ± 1 | -27 ± 1 |  |
| C=C(SC)C1=NC1C.S | 59 ± 1 | 24 ± 1 | loss of hydrogen sulfide |
| C/C=N/C(S)=C(\C)SC | 64 ± 1 | -15 ± 1 |  |
| C=C(SC)/C(S)=N\CC | 68 ± 1 | -11 ± 1 |  |
| C=CC(N)(S)C(=C)SC | 72 ± 1 | -4 ± 1 |  |

* * *

# O=C1CC(C(=O)O)N1

| product | barrier (kcal/mol) | reaction energy (kcal/mol) | kind |
|---|---|---|---|
| NC1CC(=O)OC1=O | 40 ± 1 | -8 ± 1 |  |
| C=C([O-])/[NH+]=C/C(=O)O | 50 ± 2 | 35 ± 1 | ring opening |
| O=C1O[C@]2(O)C[C@H]1N2 | 51 ± 1 | 28 ± 1 |  |
| C=CC(=O)O.N=C=O | 53 ± 1 | 8 ± 1 | retro-[2+2] cycloaddition |
| O=C(O)C1CC(O)=N1 | 65 ± 1 | 16 ± 1 | [1,3] hydrogen shift |
| C=C=O.N=CC(=O)O | 65 ± 2 | 35 ± 1 | retro-[2+2] cycloaddition |
| CC1NC(=O)OC1=O | 76 ± 1 | -18 ± 1 |  |
| O=C1CCN1.O=C=O | 78 ± 1 | -5 ± 1 | loss of carbon dioxide |
| O=C(O)C1C=C(O)N1 | 88 ± 1 | 30 ± 1 | [1,3] hydrogen shift |
| CC(N=C=O)C(=O)O | 99 ± 1 | -9 ± 1 |  |